Calculated reactions and barriers (electronic energies, gas phase; products apart; ±0.3 kcal/mol)

CCC[O:1][CH:2](C=O)[OH:3] → CCC[OH:1].O=C[CH:2]=[O:3] (fragmentation): broken O1–C2, O3–H4; formed O1–H4; activation energy 47.5 kcal/mol, energy change 18.3 kcal/mol

CCCOC([OH:1])[CH:2]=[O:3] → CCCO[C@H]1[O:1][C@H:2]1[OH:3] (rearrangement): broken O1–H4; formed O1–C2, O3–H4; activation energy 52.3 kcal/mol, energy change 15.4 kcal/mol

CC[CH2:1][O:2][CH:3](O)C=[O:4] → CC[CH:1]=[O:2].O/[CH:3]=C\[OH:4] (fragmentation): broken C1–H5, O2–C3; formed O4–H5; activation energy 59.1 kcal/mol, energy change 17.0 kcal/mol

CCCO[CH:1]([OH:2])[CH:3]=O → CCCO[CH:1]=[O:2].[H:4][H:5].[O+]#[C-:3] (fragmentation): broken C1–C3, O2–H4, C3–H5; formed H4–H5; activation energy 63.5 kcal/mol, energy change 10.7 kcal/mol

CCCO[CH:1](O)C=[O:2] → CCCO/[C:1](O)=C\[OH:2] ([1,3] hydrogen shift): broken C1–H3; formed O2–H3; activation energy 82.0 kcal/mol, energy change 10.8 kcal/mol